Lowest calculated barriers found (gas phase, electronic energies; reactants and products apart; from a machine-learned potential, ±3 kJ/mol)

From CCSC#CO.NC(CBr)N=O
1. CCSC(=C=O)ONC(N)CBr; barrier 29 kJ/mol; energy change -193 kJ/mol  (addition)
From OC1(CCl)CNC(=S)N1
1. OC1(CCl)CN=C(S)N1; barrier 184 kJ/mol; energy change 57 kJ/mol  ([1,3] hydrogen shift)
2. NC(=S)NCC(=O)CCl; barrier 207 kJ/mol; energy change 28 kJ/mol
3. N=C(S)NCC(=O)CCl; barrier 230 kJ/mol; energy change 81 kJ/mol
4. O.S=C1N=C(CCl)CN1; barrier 248 kJ/mol; energy change 83 kJ/mol  (loss of water)
5. O.S=C1NC/C(=C\Cl)N1; barrier 273 kJ/mol; energy change 67 kJ/mol  (loss of water)
6. N=C(S)NC/C(O)=C\Cl; barrier 279 kJ/mol; energy change 108 kJ/mol
7. NC(=S)NC/C(O)=C\Cl; barrier 294 kJ/mol; energy change 72 kJ/mol
8. OC1(CCl)C[NH2+]C([S-])=N1; barrier 348 kJ/mol; energy change 117 kJ/mol  (hydrogen shift)
From C/N=N/C(=C(C)C)C(F)Cl
1. C=C(C)/C(=N\NC)C(F)Cl; barrier 130 kJ/mol; energy change 3 kJ/mol  ([1,5] hydrogen shift)
2. CN1N=C(C(F)Cl)C1(C)C; barrier 168 kJ/mol; energy change 29 kJ/mol  (ring closure (ring of 4))
3. C[C@@H]1CN(C)N=C1[C@H](F)Cl; barrier 277 kJ/mol; energy change -70 kJ/mol
From C=C=CC(C)=S.O=C1S/C1=C\O
1. CC(=S)/C=C1\CSC(=C=O)C1O; barrier 71 kJ/mol; energy change -204 kJ/mol